Isomers, calculated energies in eV (gas phase, no zero-point energy; best shapes found; ±0.03 eV)

| isomer | energy |
|---|---|
| C#C[C@]1(C)SN=CC[C@@]1(O)Cl | 0.00 |
| C=C=C(C)S/N=C\CC(=O)Cl | 0.16 |
| C#CC(C)S/N=C\CC(=O)Cl | 0.28 |
| C#CC(C)(S/N=C\C)C(=O)Cl | 0.30 |
| C=C1[S+]2[N-]C=CC(O)(Cl)C12C | 1.05 |

| isomer | energy |
|---|---|
| CCC(C)(C)C(N)=S | 0.00 |
| CC[C@]1(C)CS[C@@H]1N | 0.70 |
| CCC(C)(C=N)CS | 0.74 |